Calculated barriers (electronic energies, gas phase; ±2 kJ/mol)

**C[C@H](CN)ON1C[C@@]1(C)N**
  C=NC(C)=N.CC(O)CN   barrier 143 kJ/mol
  CC(=N)CNOC(C)CN   barrier 243 kJ/mol
**C/C=C(\C)NC(N)S**
  C/C=C(\C)NC=[NH2+].[SH-]   barrier 109 kJ/mol
  C/C=C(\C)NC([NH3+])[S-]   barrier 121 kJ/mol
  C/C=C(\C)N.NC=S   barrier 145 kJ/mol
  CCC(C)=N.N=CS   barrier 192 kJ/mol
  CC/C(C)=N/C(N)S   barrier 273 kJ/mol